Computed reactions, easiest found (electronic energies, gas phase; products apart; closed-shell steps only; from a machine-learned potential, ±0.6 kcal/mol)

reaction, barrier, reaction energy (kcal/mol)
CC(C)C#CCCF>>C=CC#CC(C)C.F  62  11
CC(C)C#CCCF>>CC(C)C(F)=C1CC1  80  5
CC(C)C#CCCF>>CC1C/C1=C/CCF  106  7
CC(C)C#CCCF>>C#CCCF.C=CC  107  28
CC(C)C#CCCF>>CCCC#CCCF  125  1